Calculated reaction path (gas phase, no zero-point energy; machine-learned potential, ±0.8 kcal/mol)

CC(=O)N/C=N\C(=O)CC(N)=O → C=C(N)OC(N=C=O)NC(C)=O ([3,3] sigmatropic shift)

Start (Å)
C -1.7 -0.2 -1.1
C -1.3 -1.3 -0.1
O -1.4 -2.5 -0.5
N -1.1 -1.0 1.2
C 0.0 -0.5 1.7
C -1.5 1.2 -0.6
N -2.7 1.9 -0.4
O -0.4 1.7 -0.3
N 1.3 -0.4 1.2
C 1.8 -0.5 -0.0
C 3.2 0.0 -0.2
O 1.1 -1.0 -0.9
H -2.7 -0.4 -1.5
H -1.0 -0.3 -2.0
H -0.1 -0.3 2.8
H -2.6 2.8 0.0
H -3.6 1.4 -0.5
H 1.9 0.1 1.9
H 3.2 1.1 -0.0
H 3.5 -0.1 -1.2
H 3.9 -0.5 0.5

Saddle point (Å), 34.9 kcal/mol above the start
C -1.7 -0.2 -1.2
C -1.5 -1.4 0.3
O -2.2 -2.4 0.1
N -0.7 -1.0 1.2
C -0.1 0.3 1.2
C -1.7 1.0 -0.5
N -2.8 1.8 -0.4
O -0.8 1.3 0.4
N 1.3 0.3 0.8
C 1.9 -0.4 -0.2
C 3.4 -0.4 -0.2
O 1.3 -0.9 -1.1
H -2.5 -0.5 -1.8
H -0.7 -0.5 -1.5
H -0.1 0.7 2.2
H -3.0 2.3 0.5
H -3.6 1.5 -0.9
H 1.9 0.7 1.5
H 3.8 0.5 0.3
H 3.8 -0.5 -1.2
H 3.7 -1.2 0.5

Product (Å), 26.6 kcal/mol from the start
C -1.5 0.3 -1.6
C -1.2 -1.6 0.6
O -1.6 -2.6 0.0
N -0.9 -0.7 1.3
C -0.1 0.5 1.2
C -1.7 1.1 -0.6
N -2.8 1.9 -0.3
O -0.7 1.4 0.3
N 1.3 0.2 0.9
C 1.8 -0.6 -0.0
C 3.3 -0.7 -0.1
O 1.0 -1.3 -0.7
H -2.4 0.1 -2.2
H -0.6 -0.2 -1.8
H -0.1 1.0 2.2
H -3.0 1.9 0.7
H -3.6 1.6 -0.8
H 1.9 0.8 1.4
H 3.7 0.3 0.2
H 3.5 -0.8 -1.2
H 3.6 -1.5 0.4

Changing bonds at start, saddle and product (Å; atoms numbered as listed): C1–C2 1.53, 2.00, 2.94; C5–O8 3.02, 1.49, 1.43